Computed reactions, easiest found (gas phase, no zero-point energy; relative to separate molecules; closed-shell steps only; ±0.6 kcal/mol)

**NN.OB(O)C1C=CCC1**
  NN[C@H]1CCC[C@@H]1B(O)O   barrier 55.5 kcal/mol, ΔE = -26.3 kcal/mol

**BrC1C=CCC1.NN**
  NN[C@H]1CCC[C@@H]1Br   barrier 52.4 kcal/mol, ΔE = -18.8 kcal/mol
  NN[C@H]1CCC[C@H]1Br   barrier 81.1 kcal/mol, ΔE = -20.7 kcal/mol